Calculated relative energies of isomers, kcal/mol (electronic energies, gas phase; best shapes found)

COC(F)(F)CN  0.0
COCC(N)(F)F  4.4 ± 0.5
COC(N)(F)CF  6.7 ± 0.5
CO[CH-]C([NH3+])(F)F  78.2 ± 0.5

---

CS(=O)(=O)Cc1cccs1  0.0
CS(=O)(O)=Cc1cccs1  43.4 ± 0.7
C=S(=O)(O)Cc1cccs1  46.5 ± 0.7

---

O=C1N[C@@H](O)C[C@H]1O  0.0
NC(=O)C(O)CC=O  3.8 ± 0.6
N=C1O[C@@H](O)C[C@@H]1O  14.6 ± 0.6
N=C(O)C(O)CC=O  17.1 ± 0.6
NC(=O)[C@@H]1C[C@@H](O)O1  17.7 ± 0.6
N[C@@]1(O)OC=C[C@@H]1O  23.5 ± 0.6
N[C@@]1(O)O[C@H]1CC=O  40.7 ± 0.6

---

C[C@@H](S)[C@@H](C)CN=N  0.0
C[C@@H]([S-])[C@@H](C)C[NH+]=N  25.9 ± 0.6
CC(=[SH+])C(C)C[N-]N  44.1 ± 2.1

---

CNCC(=S)C1=C(C)NO1  0.0
C=C1C(ON)=C([S-])C[NH+]1C  3.6 ± 0.7
C=C=C(ON)C(=S)CNC  15.0 ± 0.7

---

CS(=O)(=O)COc1ccccc1  0.0
C=S(=O)(O)COc1ccccc1  46.8 ± 0.8
C=S(C)(=O)OC1C=CC=CC1=O  60.0 ± 0.8

---

C/N=C1\CN=CC12CC2  0.0
C=NC1CCC1=C=NC  33.0 ± 0.6
CN1C#CCC/C=N/C1  45.7 ± 0.6
C=[N+]=CCCC#C[N-]C  80.1 ± 2.1

---

O=C1N=C(Br)[C@@H]2C[C@H]12  0.0
O=C=NC1CC=C1Br  8.2 ± 0.6
O=C=N[C@]1(Br)[C@@H]2C[C@@H]21  27.2 ± 0.6
OC1=N[C@]2(Br)[C@@H]3[C@H]1[C@@H]32  35.9 ± 0.6
O=C(Br)/N=C1/[C@H]2C[C@@H]12  36.2 ± 0.6
O=C/N=C(/Br)C1C=C1  46.4 ± 0.6

---

B/C(C)=C(/C=N)[SiH2]O  0.0
BC(C)=C=NC[SiH2]O  2.9 ± 0.6
B/C(C)=C/N=C/[SiH2]O  4.6 ± 0.6
B=C(C)C(=N)C[SiH2]O  13.5 ± 0.6
B[C@@]1(C)C(=N)[C@@H]1[SiH2]O  16.6 ± 0.6
B/C(C)=C1/NC1[SiH2]O  19.9 ± 0.6

---

C=C/C=C(/N)CC=N  0.0
C#C/C=C(\N)CCN  15.6 ± 0.6
C=C=CC(=N)CCN  15.8 ± 0.6
C=C=CC1(N)CCN1  27.6 ± 0.6